Easiest computed reactions found for CCCO, by partner (gas phase, no zero-point energy; reactants and products apart; closed-shell steps only)

barrier and reaction energy in kcal/mol
silane → CCCO[SiH3].[H][H]   35.6 ± 0.3   -17.1 ± 0.3
methylenetrimethylphosphorane → CCCOC.CP(C)C   39.9 ± 0.6   -17.4 ± 0.6
phosphine → CCCO[PH4]   50.4 ± 0.4   +15.9 ± 0.3
1,3-butadiene → C=CC(C)OCCC   52.4 ± 0.3   -15.5 ± 0.3
hydrogen cyanide → CCCOC=N   52.4 ± 0.4   -14.7 ± 0.4
hydroxyborane → CC([BH2-][OH2+])CO   52.8 ± 0.4   +23.0 ± 0.4
hydrogen peroxide → CCCOO.O   68.7 ± 0.3   -7.0 ± 0.2
hydroxylamine → CCCON.O   70.0 ± 2.0   -4.7 ± 0.4
ethanol → CCCOCC.O   72.8 ± 0.3   -5.2 ± 0.3
ammonia → CCCN.O   82.7 ± 0.4   -2.7 ± 0.3